Loss of hydrogen sulfide: 12 computed examples (electronic energies, gas phase; reactants and products apart; closed-shell steps only; from a machine-learned potential, ±0.6 kcal/mol)

(reaction energy; kcal/mol)
CCCC(N)(O)S | CCCC(N)=O.S | -5.7
COC(=O)CC(N)(O)S | COC(=O)CC(N)=O.S | -4.1
CN(S)CCN(C)C(=O)C=N | C=NCCN(C)C(=O)C=N.S | 7.1
COC(C)OCNS | COC(C)OC=N.S | -4.0
C[SiH](C)C(C)(C)CS | CC1(C)C[Si]1(C)C.S | 27.4
C/C=C1\NS1.C=CSC(O)S | C=CSC=O.CCC1=NS1.S | -5.8
N[C@H](CS)[C@H](S)CO | NC(/C=C/O)CS.S | 19.5
NC(O)(S)Cc1ccco1 | N=C(O)Cc1ccco1.S | 6.2
CCCC(N)(O)S | CCCC(=N)O.S | 5.5
CC(C)(F)CC(S)CN | CC(C)(F)C/C=C/N.S | 16.8
CC/C(Cl)=N/SN(O)S | CC/C(Cl)=N/SN=O.S | 2.5
C=C1[C@H](S)CC(C)(C)[C@@H]1C | C=C1C=CC(C)(C)C1C.S | 16.0